Easiest reactions found, calculated (gas phase, no zero-point energy; reactants and products apart; closed-shell steps only; machine-learned potential)

Reactions of C=C(C)S(C)(=O)=O.N
1. CC(C[NH3+])=S(C)(=O)[O-]; ΔE 106 ± 2 kJ/mol, activation energy 109 ± 2 kJ/mol  (addition)
2. CC(C)(N)S(C)(=O)=O; ΔE -91 ± 2 kJ/mol, activation energy 207 ± 2 kJ/mol  (addition)
3. C=C(C)S(C)(N)(=O)O; ΔE 218 ± 2 kJ/mol, activation energy 233 ± 2 kJ/mol  (addition)

Reactions of C/C=C(/C)CN
1. C=CC(=C)C.N; ΔE 45 ± 2 kJ/mol, activation energy 240 ± 2 kJ/mol  (loss of ammonia)
2. C=C/C(C)=C\N.[H][H]; ΔE 116 ± 2 kJ/mol, activation energy 283 ± 2 kJ/mol  (loss of hydrogen)
3. C=C(C)C(C)N; ΔE -8 ± 2 kJ/mol, activation energy 305 ± 9 kJ/mol  ([1,3] shift of a group)
4. CCC1(C)CN1; ΔE 35 ± 2 kJ/mol, activation energy 326 ± 2 kJ/mol